[1,3] shift of a group: 10 computed examples (gas phase, electronic energies; closed-shell steps only; from a machine-learned potential, ±2 kJ/mol)

(reaction energy; kJ/mol)
- C=N[C@]1([C@H](O)CC)CC1=O → CCC(O)C1=NCCC1=O: -210
- O=C(Cl)[C@]12C[C@H]1[SiH2]2 → ClC1=C2CC2[SiH2]O1: -21
- CO/C(=C/Br)CO → C=C(OC)C(O)Br: -31
- CC(N)(C=S)C(F)=S → C/C(N)=C(\F)SC=S: -4
- C#CC(=S)OC(=C)C → C#CC(=S)CC(C)=O: -54
- C=C1[C@H]2O[C@@]12Cl → ClCC1=C2OC12: 32
- OC/C=C/NO → N=CC(O)CO: -170
- C/C(Cl)=C(\Br)C(=S)Cl → CC(Cl)(Cl)C(Br)=C=S: 28
- C[C@H]1N[C@H]2CC=C1C2 → C=C1[C@@H](C)N[C@@H]2C[C@H]12: -151
- C[C@H](N)C#C[C@H](N)F → CC(N)C(F)=C=CN: 10